Isomers, calculated energies in eV (gas phase, no zero-point energy; best shapes found; from a machine-learned potential)

C=C(CC)CC=C=O < C=C(CC)OC1=CC1 < C=C[C]OC(=C)CC
0.00, 2.13 ± 0.01, 2.55 ± 0.01

---

C=CC(=S)C(=C=O)SC < C=C1C(=O)C(SC)=C1S < C=C=C(S)C(=C=O)SC < CSC(=C=O)C1=C(C)S1 < C#CC1(S)C(O)=C1SC
0.00, 0.07 ± 0.03, 0.95 ± 0.03, 1.31 ± 0.03, 2.71 ± 0.03

---

C=C1CP(C)C[C@@H]1[C@H](C)O < C=C(CC(C)=O)CP(C)C < CC(O)/C=C1\CCP(C)C1 < C=C(/C=C(\C)O)CP(C)C < C=C(O)[C@@H]1C[C@H]1CP(C)C
0.00, 0.02 ± 0.03, 0.03 ± 0.03, 0.50 ± 0.03, 0.81 ± 0.03

---

COC(=O)CCC=O < O=CCCC(=O)CO < O=CCCC(O)C=O < O=CC/C=C(\O)CO < O=CCCC1(O)CO1
0.00, 0.39 ± 0.01, 0.62 ± 0.01, 0.91 ± 0.01, 1.22 ± 0.01